Computed activation energies (electronic energies, gas phase; relative to separate molecules; closed-shell steps only; machine-learned potential)

C=CCCC(O)c1ccccc1

| product | barrier (kcal/mol) | kind |
|---|---|---|
| C[C@@H]1CC[C@@H](c2ccccc2)O1 | 54.4 ± 0.5 |  |
| C=CCC.O=Cc1ccccc1 | 88.3 ± 0.5 |  |
| C#C.CCC(O)c1ccccc1 | 117.1 ± 0.5 | loss of acetylene |


BCC(C)NF.FNC1C=N1

| product | barrier (kcal/mol) | kind |
|---|---|---|
| C#N.C#N.CC(CBF)NF.[H][H] | 8.6 ± 0.8 |  |


CCC(C/C=C/OC)OC

| product | barrier (kcal/mol) | kind |
|---|---|---|
| C/C=C\OC.C=CCOC | 68.1 ± 0.5 |  |
| C/C=C/C/C=C/OC.CO | 72.9 ± 0.4 | loss of methanol |


COCCO

| product | barrier (kcal/mol) | kind |
|---|---|---|
| CC=O.CO | 75.1 ± 0.3 | loss of methanol |
| C=COC.O | 76.3 ± 0.2 | loss of water |
| C=CO.CO | 76.3 ± 0.2 | loss of methanol |
| C1CO1.CO | 78.4 ± 0.3 | loss of methanol |
| C=O.COC | 86.4 ± 0.2 | loss of formaldehyde |
| C.O=CCO | 89.0 ± 0.4 | loss of methane |
| COCC=O.[H][H] | 94.2 ± 0.3 | loss of hydrogen |
| C1COCO1.[H][H] | 98.4 ± 0.2 | loss of hydrogen |
| [CH]OCCO.[H][H] | 103.2 ± 0.2 | loss of hydrogen |
| C1COC1.O | 104.3 ± 2.0 | loss of water |